Lowest calculated barriers found (electronic energies, gas phase; relative to separate molecules; ±0.04 eV)

Start: CC1C=C1CCl.FC(=S)/N=C\Cl
- C[C@@H]1[C@H]2SC(F)=N[C@@H](Cl)[C@@]12CCl: activation energy 0.32 eV; ΔE -2.90 eV  ([4+2] cycloaddition)
- C[C@@H]1[C@H]2SC(F)=N[C@H](Cl)[C@@]12CCl: activation energy 0.35 eV; ΔE -2.89 eV  ([4+2] cycloaddition)
- C[C@@H]1C=C1[C@@H](Cl)[C@@H](Cl)/N=C(/F)S: activation energy 1.74 eV; ΔE -0.88 eV  (addition)